Computed activation energies (gas phase, electronic energies; relative to separate molecules; closed-shell steps only; from a machine-learned potential)

CSC[C:1]#[C:2]Cl.F[C:3]1=C(CCl)[NH:4]S1>>CSC/[C:1](=[CH:2]\Cl)[C:3]1(F)S[N:4]=C1CCl
broken N4–H5; formed C1–C3, C2–H5
Ea = 29.7 ± 0.9 kcal/mol

CSC[C:1]#[C:2]Cl.F[C:3]1=C([CH2:4]Cl)NS1>>CSC/[CH:1]=[C:2](\Cl)[C:3]1(F)SN/C1=[CH:4]/Cl
broken C4–H5; formed C1–H5, C2–C3
Ea = 38.0 ± 0.9 kcal/mol

CSC[C:1]#[C:2]Cl.F[C:3]1=C([CH2:4][Cl:5])NS1>>CSC/[C:1](=[C:2](/Cl)[C:3]1(F)SNC1=[CH2:4])[Cl:5]
broken C4–Cl5; formed C1–Cl5, C2–C3
Ea = 48.1 ± 0.9 kcal/mol

* * *

CS[C:1]#[N:2].O[BH2:3]>>C/[S+]=[CH:1]/[N:2]=[BH-:3]\O
broken B3–H4; formed C1–H4, N2–B3
Ea = 20.4 ± 0.4 kcal/mol

C[S:2][C:1]#N.O[BH2:3]>>C[S:2][BH:3]O.N#[CH:1]
broken C1–S2, B3–H4; formed C1–H4, S2–B3
Ea = 47.1 ± 0.4 kcal/mol

B[OH:3].CS[C:1]#[N:2]>>B[O:3][C:1](SC)=[NH:2]
broken O3–H4; formed C1–O3, N2–H4
Ea = 49.5 ± 0.4 kcal/mol

N#C[S:1][CH3:2].O[BH2:3]>>N#C[S:1][BH:3]O.[CH4:2]
broken S1–C2, B3–H4; formed S1–B3, C2–H4
Ea = 65.1 ± 0.4 kcal/mol

* * *

C/N=[C:1]1\[O:2][NH:3][CH2:4][C:5](C)(C)[O:6]1>>CN=[C:1]=[O:2].C[C:5](C)=[O:6].[NH:3]=[CH2:4]
broken C1–O6, O2–N3, C4–C5
Ea = 43.0 ± 0.7 kcal/mol

C/[N:1]=C1\ONC[C:2](C)([CH3:3])[O:4]1>>C[NH:1]C(ONC[C:2](C)=[CH2:3])=[O:4]
broken C2–O4, C3–H5; formed N1–H5
Ea = 44.5 ± 0.7 kcal/mol

C/N=C1\ONC[C:1](C)([CH3:2])[O:3]1>>C/N=C(\ONC[C:1](C)=[CH2:2])[OH:3]
broken C1–O3, C2–H4; formed O3–H4
Ea = 60.8 ± 0.7 kcal/mol